Isomers, calculated energies in kcal/mol (electronic energies, gas phase; best shapes found; from a machine-learned potential, ±0.8 kcal/mol)

| isomer | energy |
|---|---|
| CCC(C)C(/N=C/N)=C(N)N | 0 |
| CCC(C)/C(=N/CN)C(=N)N | 1 |
| CC[C@@H](C)C1=N[C@H](N)C1(N)N | 12 |